Calculated reactions, lowest barriers found (electronic energies, gas phase; reactants and products apart; closed-shell steps only)

product, barrier, reaction energy (kcal/mol)

COCONCC(C)=O
CC(=O)C=N.COCO	52.7 ± 0.6	-22.1 ± 0.6
C=N.COCOC(C)=O	57.6 ± 0.6	-28.0 ± 0.6
COCON/C=C(\C)O	69.4 ± 0.6	+11.5 ± 0.6
CN1C(=O)[C@]2(Br)C[C@H]12
C/N=C\CC(Br)=C=O	37.0 ± 0.6	+4.5 ± 0.6
C=CC1(Br)C(=O)N1C	61.8 ± 2.1	+9.7 ± 0.6
BrC1=CC1.CN=C=O	71.5 ± 0.6	+31.6 ± 0.6
C=NC(=O)C1(Br)CC1	76.5 ± 2.1	-6.0 ± 0.6
C=N[C@H]1C[C@@]1(Br)C=O	84.5 ± 0.6	+4.9 ± 0.6
C[C@](N)(O)[C@]1(Cl)CN=N1
C=C(Cl)C(C)(N)O.N#N	33.2 ± 2.1	-56.4 ± 0.6
C=N/N=C(/Cl)C(C)(N)O	36.9 ± 0.6	-7.4 ± 0.6
CC(=O)C1(Cl)CN=N1.N	40.6 ± 0.6	+11.5 ± 0.6
C=C(N)O.ClC1=NNC1	52.0 ± 0.6	+25.5 ± 0.6
CC(=N)C1(Cl)CN=N1.O	58.5 ± 0.6	+13.7 ± 0.6
C=C(N)C1(Cl)CN=N1.O	63.0 ± 0.7	+18.1 ± 0.6
O[C@H]1CC[C@@H]1F
F.OC1=CCC1	70.7 ± 0.4	+14.7 ± 0.4
CCC(F)C=O	79.1 ± 0.4	-10.4 ± 0.4
FC1C=CC1.O	79.4 ± 0.5	+20.0 ± 0.4
O=CCCCF	81.7 ± 0.4	-11.0 ± 0.4
FC1=CCC1.O	82.3 ± 0.4	+18.2 ± 0.4
F.OC=C1CC1	83.2 ± 0.4	+26.9 ± 0.4
CC1=C2CC12N.ClC1=NNCO1
CC1=C(N)CC1N1COC(Cl)=N1	2.7 ± 0.9	-64.2 ± 0.8
CCCN(O)CO
C=O.CCCNO	43.1 ± 0.5	+20.2 ± 0.5
CC/C=N/CO.O	57.6 ± 0.5	-23.6 ± 0.5
CC/C=N\CO.O	64.0 ± 0.5	-20.6 ± 0.5
CCC/N=C/O.O	64.5 ± 0.5	-34.0 ± 0.5
CC/C=C/N.C[C@]1(Cl)S[C@H]1N
CCC[C@H](N)[C@@]1(N)S[C@]1(C)Cl	58.0 ± 0.8	-22.2 ± 0.8
CC[C@@H](CN)N[C@@H]1S[C@]1(C)Cl	68.0 ± 0.8	-14.1 ± 0.8
C#C/C(=C/C)N=O
C#C/C(C=C)=N/O	25.3 ± 0.5	-13.3 ± 0.5
CC=C=C=CN=O	42.8 ± 0.5	+6.8 ± 0.5
C=C=C(C=C)N=O	79.8 ± 2.1	+2.4 ± 0.5